Computed activation energies (gas phase, electronic energies; relative to separate molecules; from a machine-learned potential)

{
 "reactant": "CC#C[C@@H](S)[C@H](S)CC",
 "reactions_kj_mol": [
  {
   "product": "CC=C=CS.CCC=S",
   "barrier": 200,
   "error": 3
  },
  {
   "product": "CCC1SC(C)[C-]2[SH+]C21",
   "barrier": 218,
   "error": 3
  },
  {
   "product": "C/C=C1/S[C@H]1[C@H](S)CC",
   "barrier": 250,
   "error": 3
  },
  {
   "product": "C/C=C\\S.CC=C=CS",
   "barrier": 259,
   "error": 3
  },
  {
   "product": "C/C=C/C=S.CCC=S",
   "barrier": 325,
   "error": 9
  },
  {
   "product": "CC#CC=S.CCCS",
   "barrier": 333,
   "error": 3
  },
  {
   "product": "CC.CC#CC(S)C=S",
   "barrier": 339,
   "error": 3,
   "type": "loss of ethane"
  }
 ]
}

{
 "reactant": "COC(=S)C(C)N=C1CC1",
 "reactions_kj_mol": [
  {
   "product": "CO[C@@]1([S-])CCC#[N+][C@@H]1C",
   "barrier": 206,
   "error": 3,
   "type": "[1,4] shift of a group"
  },
  {
   "product": "C=C(C)/N=C(/C)C(=S)OC",
   "barrier": 217,
   "error": 9
  },
  {
   "product": "C=C.[C-]#[N+]C(C)C(=S)OC",
   "barrier": 237,
   "error": 9,
   "type": "retro-[2+1] cycloaddition"
  },
  {
   "product": "CC=C=NC(C)C(=S)OC",
   "barrier": 249,
   "error": 3
  },
  {
   "product": "CC(=C=S)N=C1CC1.CO",
   "barrier": 329,
   "error": 3,
   "type": "loss of methanol"
  }
 ]
}

{
 "reactant": "N#CC(=C=O)/C(F)=C1\\CS1",
 "reactions_kj_mol": [
  {
   "product": "N#CC1=C(F)C(=S)CC1=O",
   "barrier": 132,
   "error": 9,
   "type": "[1,5] shift of a group"
  },
  {
   "product": "N#C/C(C=O)=C(\\F)C1=CS1",
   "barrier": 217,
   "error": 3,
   "type": "[1,5] hydrogen shift"
  }
 ]
}

{
 "reactant": "C=N[C@@H]1C2=C[C@@H]21.FC1=CONC1",
 "reactions_kj_mol": [
  {
   "product": "C=N[C@H]1C=C[C@@]12[C@@H]1ONC[C@@]12F",
   "barrier": 29,
   "error": 4
  }
 ]
}